Easiest reactions found, calculated (gas phase, electronic energies; reactants and products apart; closed-shell steps only)

Reactant: C1NC12OS2.NBC#CF
Product: NB(C#CF)OC1(S)CN1
Barrier: 138 ± 9 kJ/mol
Reaction energy: -357 ± 3 kJ/mol

Reactant: BrCC1C=CC1.C/N=C(/N)Br
Product: CN(C(=N)Br)[C@@H]1C[C@H](CBr)C1
Barrier: 119 ± 3 kJ/mol
Reaction energy: -90 ± 3 kJ/mol

Reactant: BrCC1C=CC1.C/N=C(/N)Br
Product: CN(C(=N)Br)[C@@H]1C[C@@H](CBr)C1
Barrier: 127 ± 3 kJ/mol
Reaction energy: -86 ± 3 kJ/mol

Reactant: BrCC1C=CC1.C/N=C(/N)Br
Product: C=N[C@](N)(Br)[C@@H]1CC[C@@H]1CBr
Barrier: 158 ± 3 kJ/mol
Reaction energy: -88 ± 3 kJ/mol

Reactant: BrCC1C=CC1.C/N=C(/N)Br
Product: C=N[C@](N)(Br)[C@@H]1C[C@@H](CBr)C1
Barrier: 162 ± 3 kJ/mol
Reaction energy: -90 ± 3 kJ/mol

Reactant: CN[C@H](O)[C@@]1(C)OCC1=N
Product: CC1=C(N)CO1.CNC=O
Barrier: 156 ± 3 kJ/mol
Reaction energy: 47 ± 3 kJ/mol

Reactant: CN[C@H](O)[C@@]1(C)OCC1=N
Product: C/N=C/C1(C)OCC1=N.O
Barrier: 263 ± 3 kJ/mol
Reaction energy: 56 ± 3 kJ/mol

Reactant: CN[C@H](O)[C@@]1(C)OCC1=N
Product: C=C(C(=N)CO)C(O)NC
Barrier: 271 ± 3 kJ/mol
Reaction energy: -33 ± 3 kJ/mol

Reactant: CN[C@H](O)[C@@]1(C)OCC1=N
Product: C=O.CNC(O)C(C)=C=N
Barrier: 293 ± 9 kJ/mol
Reaction energy: 100 ± 3 kJ/mol

Reactant: CN[C@H](O)[C@@]1(C)OCC1=N
Product: CN[C@H](O)[C@]1(C)N[C@]12CO2
Barrier: 355 ± 3 kJ/mol
Reaction energy: 105 ± 3 kJ/mol

Reactant: CN[C@H](O)[C@@]1(C)OCC1=N
Product: C/N=C(\O)C(C)OCC=N
Barrier: 364 ± 3 kJ/mol
Reaction energy: -23 ± 3 kJ/mol

Reactant: CN[C@H](O)[C@@]1(C)OCC1=N
Product: CN[C@H](O)[C@](C)(C#N)OC
Barrier: 366 ± 3 kJ/mol
Reaction energy: -53 ± 3 kJ/mol

Reactant: CN[C@H](O)[C@@]1(C)OCC1=N
Product: CNC(O)C(C)=O.[C]1CN1
Barrier: 410 ± 3 kJ/mol
Reaction energy: 250 ± 3 kJ/mol

Reactant: C=CC(Cl)ON.NN/C=C1/CN1
Product: C[C@H]([C@H](Cl)ON)[C@]1(/C=N\N)CN1
Barrier: 137 ± 4 kJ/mol
Reaction energy: -203 ± 4 kJ/mol

Reactant: CO[C@H]1N[C@H]2CON1S[C@H]2C
Product: CO[C]N[C@H]1CONS[C@H]1C
Barrier: 236 ± 3 kJ/mol
Reaction energy: 126 ± 3 kJ/mol

Reactant: CO[C@H]1N[C@H]2CON1S[C@H]2C
Product: CO[C@]12NS[C@@H](C)[C@H](CO1)N2
Barrier: 273 ± 3 kJ/mol
Reaction energy: -178 ± 3 kJ/mol

Reactant: CO[C@H]1N[C@H]2CON1S[C@H]2C
Product: CCSN1OCC=NC1OC
Barrier: 436 ± 3 kJ/mol
Reaction energy: 59 ± 3 kJ/mol

Reactant: CC(N)/C(F)=N\C(=S)/C=C/F
Product: C[C@H]1[NH2+][C@]1(F)/N=C([S-])/C=C/F
Barrier: 107 ± 3 kJ/mol
Reaction energy: 104 ± 3 kJ/mol

Reactant: CC(N)/C(F)=N\C(=S)/C=C/F
Product: CC(=[NH2+])/C(F)=N\C([S-])=C/CF
Barrier: 225 ± 3 kJ/mol
Reaction energy: 165 ± 9 kJ/mol

Reactant: CC(N)/C(F)=N\C(=S)/C=C/F
Product: C=C/C(F)=N\C(=S)/C=C/F.N
Barrier: 308 ± 3 kJ/mol
Reaction energy: 69 ± 3 kJ/mol

Reactant: CC(N)/C(F)=N\C(=S)/C=C/F
Product: N[C@H]1CSC(/C=C/F)=N[C@@H]1F
Barrier: 356 ± 3 kJ/mol
Reaction energy: -35 ± 3 kJ/mol

Reactant: C=C(C)C(O)(CN)OC
Product: C=C(C)C(=O)CN.CO
Barrier: 203 ± 3 kJ/mol
Reaction energy: 54 ± 3 kJ/mol

Reactant: C=C(C)C(O)(CN)OC
Product: C=O.CC(C)=C(O)CN
Barrier: 224 ± 3 kJ/mol
Reaction energy: 67 ± 3 kJ/mol

Reactant: C=C(C)C(O)(CN)OC
Product: C=N.COC(O)=C(C)C
Barrier: 238 ± 3 kJ/mol
Reaction energy: 117 ± 3 kJ/mol

Reactant: C=C(C)C(O)(CN)OC
Product: COC1(CN)OC1(C)C
Barrier: 309 ± 3 kJ/mol
Reaction energy: 54 ± 3 kJ/mol

Reactant: C=C(C)C(O)(CN)OC
Product: C=C(C)C(=O)OC.CN
Barrier: 348 ± 3 kJ/mol
Reaction energy: 7 ± 3 kJ/mol

Reactant: C=C(C)C(O)(CN)OC
Product: COC1(O)CNC1(C)C
Barrier: 398 ± 3 kJ/mol
Reaction energy: 38 ± 3 kJ/mol

Reactant: C#CC1=C(Cl)OC1
Product: C#CC(=C)C(=O)Cl
Barrier: 107 ± 2 kJ/mol
Reaction energy: -129 ± 2 kJ/mol

Reactant: C#CC1=C(Cl)OC1
Product: C#CC#CCl.C=O
Barrier: 292 ± 9 kJ/mol
Reaction energy: 115 ± 2 kJ/mol